Loss of acetylene, calculated barrier and reaction energy (gas phase, electronic energies; products apart; closed-shell steps only; ±0.6 kcal/mol)

barrier, reaction energy in kcal/mol
C=CO/C(F)=C\C>>C#C.CCC(=O)F  50.5  5.0
C=CC#CSC=C>>C#C.C=CC=C=S  52.9  23.8
C=CC(OC)C(C)=S>>C#C.CO/C=C(/C)S  66.1  39.3
C=CC(C)(C(=C)C)C(C)=N>>C#C.CC(=N)C(C)=C(C)C  70.2  35.8
C=CO[C@H](C)[C@@H](C)[SiH2]Cl>>C#C.C[C@@H](O)[C@@H](C)[SiH2]Cl  82.8  34.0